Easiest reactions found, calculated (gas phase, electronic energies; relative to separate molecules; products apart, ions in contact; closed-shell steps only; from a machine-learned potential)

Reactions of C=C1CC(C)=C1OO
  C=C=C(OO)C(=C)C   Ea = 172 ± 1 kJ/mol; energy change 37 ± 1 kJ/mol  (ring opening)

Reactions of C=C1CC(Br)=C(C)/C1=N/OC
  CCC1=C(N=O)C(C)=C(Br)C1   Ea = 282 ± 3 kJ/mol; energy change 27 ± 9 kJ/mol  ([1,5] shift of a group)
  C=C1CC(Br)=C(C)C1=N.C=O   Ea = 294 ± 3 kJ/mol; energy change -57 ± 3 kJ/mol  (loss of formaldehyde)
  CO/N=C1\C(C)=CC(Br)=C1C   Ea = 434 ± 13 kJ/mol; energy change 3 ± 3 kJ/mol  ([1,3] hydrogen shift)

Reactions of C/C=C(\F)S.N#CC1CC1
  CC(/N=C/C1CC1)C(F)=S   Ea = 120 ± 3 kJ/mol; energy change -43 ± 3 kJ/mol  (addition)
  C=CC(F)(S)C(=N)C1CC1   Ea = 182 ± 3 kJ/mol; energy change -28 ± 3 kJ/mol  (addition)
  CC[C@](F)(S)[C@H]1C[C@H]1C#N   Ea = 377 ± 3 kJ/mol; energy change -115 ± 3 kJ/mol  (addition)
  C[C@H]([C@H]1C[C@H]1C#N)[C@H](F)S   Ea = 390 ± 3 kJ/mol; energy change -115 ± 3 kJ/mol  (addition)

Reactions of CC(N)(Cl)OCN
  C=[NH2+].CC(N)=O.[Cl-]   Ea = 28 ± 2 kJ/mol; energy change -5 ± 2 kJ/mol
  C=C(N)OCN.Cl   Ea = 73 ± 2 kJ/mol; energy change 76 ± 2 kJ/mol  (loss of hydrogen chloride)
  CC(=N)Cl.NCO   Ea = 243 ± 2 kJ/mol; energy change 59 ± 2 kJ/mol

Reactions of CCC(S)CNCO
  C=O.CCC(S)CN   Ea = 171 ± 2 kJ/mol; energy change 76 ± 2 kJ/mol  (loss of formaldehyde)
  C=NCC(S)CC.O   Ea = 233 ± 2 kJ/mol; energy change 50 ± 2 kJ/mol  (loss of water)
  CCC=S.CNCO   Ea = 325 ± 2 kJ/mol; energy change 103 ± 2 kJ/mol

Reactions of OC/C(F)=C1\NO1
  O=C1NC1(F)CO   Ea = 50 ± 9 kJ/mol; energy change -223 ± 2 kJ/mol  ([1,3] shift of a group)
  OC[C@]1(F)[C@@H]2ON21   Ea = 290 ± 2 kJ/mol; energy change 23 ± 2 kJ/mol

Reactions of CC[C@]1(F)C[C@@H]1Br
  C=CC(F)(Br)CC   Ea = 180 ± 2 kJ/mol; energy change -39 ± 2 kJ/mol
  C=C(CC)C(F)Br   Ea = 269 ± 2 kJ/mol; energy change -29 ± 2 kJ/mol
  C/C=C1\CC1Br.F   Ea = 291 ± 2 kJ/mol; energy change 95 ± 2 kJ/mol  (loss of hydrogen fluoride)
  CCC1=CC1Br.F   Ea = 303 ± 2 kJ/mol; energy change 124 ± 2 kJ/mol  (loss of hydrogen fluoride)
  Br.CCC1(F)C=C1   Ea = 314 ± 2 kJ/mol; energy change 158 ± 2 kJ/mol  (loss of hydrogen bromide)
  CCC1=C(Br)C1.F   Ea = 321 ± 2 kJ/mol; energy change 151 ± 2 kJ/mol  (loss of hydrogen fluoride)
  CC[C@@]1(Br)C[C@H]1F   Ea = 334 ± 2 kJ/mol; energy change 7 ± 2 kJ/mol

Reactions of S=C[C@]12C[C@H]1[C@H]2Cl
  C=C/C(C=S)=C/Cl   Ea = 153 ± 2 kJ/mol; energy change -81 ± 2 kJ/mol
  S=CC1=CC(Cl)C1   Ea = 159 ± 9 kJ/mol; energy change -69 ± 2 kJ/mol
  C=CC(Cl)C=C=S   Ea = 187 ± 2 kJ/mol; energy change -64 ± 2 kJ/mol
  S/C=C1/CC=C1Cl   Ea = 214 ± 9 kJ/mol; energy change -54 ± 2 kJ/mol
  S=CC1=C(Cl)CC1   Ea = 225 ± 9 kJ/mol; energy change -83 ± 2 kJ/mol

Reactions of CC#C[Si]1(CO)CC1
  CC#C[Si]1(CC)CO1   Ea = 203 ± 2 kJ/mol; energy change -113 ± 2 kJ/mol
  C=O.CC=C=[Si]1CC1   Ea = 239 ± 2 kJ/mol; energy change 225 ± 2 kJ/mol  (loss of formaldehyde)
  C=C=C=[Si](CC)CO   Ea = 270 ± 3 kJ/mol; energy change 70 ± 2 kJ/mol
  CC1=C[Si]2(CC2)CO1   Ea = 328 ± 2 kJ/mol; energy change -90 ± 2 kJ/mol

Reactions of O=C(O)O.O=C1CS1
  O=C(O)OC1(O)CS1   Ea = 50 ± 2 kJ/mol; energy change -40 ± 2 kJ/mol  (addition)
  CSC(=O)OC(=O)O   Ea = 151 ± 2 kJ/mol; energy change -104 ± 2 kJ/mol

Reactions of C#CCOC(=O)Cl
  C=C=COC(=O)Cl   Ea = 181 ± 2 kJ/mol; energy change 2 ± 2 kJ/mol  ([3,3] sigmatropic shift)
  C=C=CCl.O=C=O   Ea = 196 ± 2 kJ/mol; energy change -75 ± 2 kJ/mol  (loss of carbon dioxide)
  O=C(Cl)OC1=CC1   Ea = 277 ± 2 kJ/mol; energy change 92 ± 2 kJ/mol
  O=C1C=C(Cl)CO1   Ea = 308 ± 2 kJ/mol; energy change -154 ± 2 kJ/mol
  O=C(Cl)/C=C1/CO1   Ea = 332 ± 2 kJ/mol; energy change 13 ± 2 kJ/mol
  ClC1OC=C=CO1   Ea = 398 ± 2 kJ/mol; energy change 186 ± 2 kJ/mol
  OC1(Cl)C=C=CO1   Ea = 435 ± 9 kJ/mol; energy change 207 ± 2 kJ/mol

Reactions of O=C1CCN2OB12
  O=BN1CCC1=O   Ea = 42 ± 9 kJ/mol; energy change -370 ± 2 kJ/mol
  O=[B-]1[NH+]=CCC1=O   Ea = 82 ± 2 kJ/mol; energy change -277 ± 2 kJ/mol
  OC1=CCN2OB12   Ea = 300 ± 2 kJ/mol; energy change 22 ± 2 kJ/mol  ([1,3] hydrogen shift)